Loss of methanol: 10 computed examples (gas phase, electronic energies; products apart; closed-shell steps only)

(barrier, reaction energy; kJ/mol)
C=NC(O)(OC)ONC>>C=NC(=O)ONC.CO  184 ± 3  21 ± 3
CCN(CO)C(=O)OC>>CCN1COC1=O.CO  288 ± 3  132 ± 3
CO[C@@]1(O)C[C@H]([SiH3])ON1>>CO.O=C1CC([SiH3])ON1  180 ± 3  28 ± 3
CCC(=O)CC(O)OC>>CCC(=O)CC=O.CO  203 ± 2  79 ± 2
COC(S)N(C)O>>CN(O)C=S.CO  148 ± 2  -3 ± 2
CC(C=N)(CO)C(O)=S>>C=C(C=N)C(O)=S.CO  295 ± 9  106 ± 3
COC(O)CC(=O)CCF>>CO.O=CCC(=O)CCF  201 ± 3  75 ± 3
CO[C@@]1(O)OCCC[C@]1(C)Cl>>CC1(Cl)CCCOC1=O.CO  184 ± 3  48 ± 3
CCSC(F)(CPC)OC>>CCS/C(F)=C/PC.CO  296 ± 3  94 ± 3
CCC1=CCN1OC>>CCC1=CC=N1.CO  220 ± 9  57 ± 2